Loss of formaldehyde, calculated reaction energy and barrier (gas phase, no zero-point energy; products apart; closed-shell steps only; ±2 kJ/mol)

(reaction energy, barrier; kJ/mol)
- C=C(NC)C(CO)SC → C=O.CN/C(C)=C/SC: 89, 167
- OB(O)OCS → C=O.OB(O)S: 137, 201
- C/C=C(\C)[Si](C)(CCl)OC → C=O.CC/C(C)=[Si](/C)CCl: 313, 319
- CC1(CO)CN1CN → C=O.CC1CN1CN: 98, 357
- COCOB(O)O → C=O.COB(O)O: 65, 365
- OC[C@@H]1C[C@@H]2CCC[C@H]1C2 → C1C[C@@H]2CC[C@H](C1)C2.C=O: 77, 418